Retro-[2+2] cycloaddition: 6 computed examples (electronic energies, gas phase; products apart; closed-shell steps only)

barrier, reaction energy in kcal/mol
O=C=C1[C@@H](F)[C@H]2N=N[C@@H]12 → N#N.O=C=C1C=CC1F: 25.2 ± 2.1, -56.5 ± 0.6
O=CC1(Cl)CNO1 → C=N.O=CC(=O)Cl: 38.0 ± 2.1, -30.9 ± 0.5
CCC1(OC)CCS1 → C=C.CCC(=S)OC: 62.6 ± 0.6, 14.0 ± 0.6
C=C=CC1CN(CC)C1(C)C → C=C=CC=C(C)C.C=NCC: 62.7 ± 2.1, 12.9 ± 0.8
C=NN1CC[C@@]12O[C@@H](O)N2C → C=NN1CC/C1=N/C.O=CO: 73.8 ± 2.1, 2.5 ± 0.8
C[C@@H]1CO[C@@]1(F)Br → C/C=C(\F)Br.C=O: 73.9 ± 0.5, 23.1 ± 0.5